Computed activation energies (electronic energies, gas phase; machine-learned potential, ±0.6 kcal/mol)

Reactant: CB(C)CCC(=O)S
Product: C.CB1CCC(=O)S1
Barrier: 25.4 kcal/mol

Reactant: CB(C)CCC(=O)S
Product: CB(C)CCC(O)=S
Barrier: 29.7 kcal/mol

Reactant: CB(C)CCC(=O)S
Product: CCC(=O)SB(C)C
Barrier: 29.9 kcal/mol

Reactant: CB(C)CCC(=O)S
Product: CB(S)CCC(C)=O
Barrier: 39.9 kcal/mol

Reactant: CB(C)CCC(=O)S
Product: CB(C)CC=C=O.S
Barrier: 61.8 kcal/mol


Reactant: CCC1N=C(C)C1(C)C
Product: CC/C=N/C(C)=C(C)C
Barrier: 38.1 kcal/mol

Reactant: CCC1N=C(C)C1(C)C
Product: CC/C=N\C(C)=C(C)C
Barrier: 43.2 kcal/mol

Reactant: CCC1N=C(C)C1(C)C
Product: C=C.CC1N=CC1(C)C
Barrier: 66.6 kcal/mol

Reactant: CCC1N=C(C)C1(C)C
Product: C/C=C/C(C)(C)C(C)=N
Barrier: 75.3 kcal/mol

Reactant: CCC1N=C(C)C1(C)C
Product: C=C1NC(CC)C1(C)C
Barrier: 77.4 kcal/mol